Isomers by computed energy, kcal/mol (gas phase, no zero-point energy; best shapes found; ±0.8 kcal/mol)

isomer,energy
C=COC1[C]N(N)CSCN1,0
C=COC#CN(N)CSCN,14
C=COC(=C=NN)[S+]([CH2-])CN,42